[R]C1CO1 with hydrogen chloride: computed barriers against R (gas phase, electronic energies; relative to separate molecules; closed-shell steps only; lowest routes found; from a machine-learned potential, ±0.5 kcal/mol)

R = 2-furyl: Cl.c1coc(C2CO2)c1 → ClCOCc1ccco1

R,barrier / kcal/mol,reaction energy / kcal/mol
2-furyl,52.4,-21.5
silyl,52.9,-21.9
aminomethyl,56.2,-21.8
propynyl,58.1,-22.5
cyanomethyl,62.0,-22.1